Computed reactions, easiest found (electronic energies, gas phase; reactants and products apart)

{
 "reactant": "CO/C(F)=N/NC(C)SC",
 "reactions_kcal_mol": [
  {
   "product": "C/C=N/N=C(\\F)OC.CS",
   "reaction_energy": 13.0,
   "barrier": 50.1,
   "error": 0.7,
   "type": "loss of methanethiol"
  },
  {
   "product": "COC#[N+][N-]C(C)SC.F",
   "reaction_energy": 49.4,
   "barrier": 59.0,
   "error": 0.7,
   "type": "loss of hydrogen fluoride"
  },
  {
   "product": "CO/C(F)=N/C(C)NSC",
   "reaction_energy": -13.4,
   "barrier": 73.9,
   "error": 0.7
  },
  {
   "product": "C/N=C/SC.COC(=N)F",
   "reaction_energy": -6.8,
   "barrier": 83.3,
   "error": 2.1
  },
  {
   "product": "C.CO/C(F)=N/N=C\\SC",
   "reaction_energy": 9.0,
   "barrier": 88.0,
   "error": 2.1,
   "type": "loss of methane"
  }
 ]
}

{
 "reactant": "O=C=C(C=C=S)N1CC1",
 "reactions_kcal_mol": [
  {
   "product": "O=C1C(=S)C=C1N1CC1",
   "reaction_energy": -18.9,
   "barrier": 14.8,
   "error": 0.6,
   "type": "ring closure (ring of 4)"
  },
  {
   "product": "O=C=C1C=C([S-])[N+]12CC2",
   "reaction_energy": 17.5,
   "barrier": 19.4,
   "error": 0.6,
   "type": "ring closure (ring of 4)"
  },
  {
   "product": "C=C/N=C(\\C=O)C=C=S",
   "reaction_energy": -27.0,
   "barrier": 32.4,
   "error": 2.1
  }
 ]
}

{
 "reactant": "CCSC(C)C(C)(O)O",
 "reactions_kcal_mol": [
  {
   "product": "CCSC(C)C(C)=O.O",
   "reaction_energy": 9.1,
   "barrier": 45.0,
   "error": 0.6,
   "type": "loss of water"
  },
  {
   "product": "CCS/C(C)=C(/C)O.O",
   "reaction_energy": 15.4,
   "barrier": 64.5,
   "error": 0.6,
   "type": "loss of water"
  },
  {
   "product": "C=C(O)C(C)SCC.O",
   "reaction_energy": 19.7,
   "barrier": 64.8,
   "error": 0.6,
   "type": "loss of water"
  },
  {
   "product": "CC(=O)O.CCSCC",
   "reaction_energy": 1.4,
   "barrier": 80.8,
   "error": 0.6,
   "type": "loss of acetic acid"
  },
  {
   "product": "C.CCSC(C)C(=O)O",
   "reaction_energy": 0.7,
   "barrier": 83.3,
   "error": 0.6,
   "type": "loss of methane"
  }
 ]
}

{
 "reactant": "O=C(O)C1=CCCC1Cl",
 "reactions_kcal_mol": [
  {
   "product": "Cl.O=C(O)C1=CCC=C1",
   "reaction_energy": 14.6,
   "barrier": 41.4,
   "error": 0.6,
   "type": "loss of hydrogen chloride"
  },
  {
   "product": "O=C1O[C@]12CCC[C@@H]2Cl",
   "reaction_energy": 29.2,
   "barrier": 70.6,
   "error": 0.6
  },
  {
   "product": "ClC1C=CCC1.O=C=O",
   "reaction_energy": -2.5,
   "barrier": 71.6,
   "error": 0.7,
   "type": "loss of carbon dioxide"
  },
  {
   "product": "OC(O)=C1C=CCC1Cl",
   "reaction_energy": 21.2,
   "barrier": 87.9,
   "error": 0.6,
   "type": "[1,5] hydrogen shift"
  }
 ]
}

{
 "reactant": "C=CC/C=[O+]\\[O-]",
 "reactions_kcal_mol": [
  {
   "product": "C1OO[C@H]2C[C@@H]12",
   "reaction_energy": -24.7,
   "barrier": 15.8,
   "error": 0.3
  },
  {
   "product": "C=C/C=C\\OO",
   "reaction_energy": -24.4,
   "barrier": 19.1,
   "error": 0.3,
   "type": "[1,4] hydrogen shift"
  },
  {
   "product": "CC(=O)CC=O",
   "reaction_energy": -105.3,
   "barrier": 27.0,
   "error": 0.4
  }
 ]
}

{
 "reactant": "C#COCSN.C=C(S)[SiH2]C",
 "reactions_kcal_mol": [
  {
   "product": "C=C(CC(=S)[SiH2]C)OCSN",
   "reaction_energy": -49.9,
   "barrier": 23.9,
   "error": 0.8,
   "type": "addition"
  },
  {
   "product": "C[SiH2]C(=S)C/C=C/OCSN",
   "reaction_energy": -47.1,
   "barrier": 24.9,
   "error": 0.8,
   "type": "addition"
  },
  {
   "product": "C=C([SiH2]C)SC[C]OCSN",
   "reaction_energy": -5.6,
   "barrier": 35.2,
   "error": 2.2,
   "type": "addition"
  }
 ]
}

{
 "reactant": "C#CN=C=C=S.C=CN(C)OC",
 "reactions_kcal_mol": [
  {
   "product": "CON(C)C1C=C=NC(=C=S)C1",
   "reaction_energy": -40.8,
   "barrier": 5.9,
   "error": 2.2,
   "type": "[4+2] cycloaddition"
  }
 ]
}

{
 "reactant": "C=CSC(CC)CC",
 "reactions_kcal_mol": [
  {
   "product": "C/C=C/CC.CC=S",
   "reaction_energy": 19.5,
   "barrier": 46.0,
   "error": 0.6
  },
  {
   "product": "C/C=C\\CC.C=CS",
   "reaction_energy": 23.4,
   "barrier": 68.8,
   "error": 0.6
  },
  {
   "product": "CCC1CCCCS1",
   "reaction_energy": -21.8,
   "barrier": 100.0,
   "error": 0.6
  },
  {
   "product": "CC[C@H]1CC[C@@H](C)S1",
   "reaction_energy": -21.7,
   "barrier": 113.6,
   "error": 0.6
  }
 ]
}